Calculated reactions (electronic energies, gas phase; relative to the pair in contact; machine-learned potential, ±1.8 kJ/mol)

{
 "reactant": "O=C(O)CF.[Br-]",
 "reactions_kj_mol": [
  {
   "product": "CF.O=C=O.[Br-]",
   "barrier": 229,
   "type": "loss of fluoromethane"
  },
  {
   "product": "FCBr.O=[C-]O",
   "barrier": 331,
   "type": "substitution at carbon"
  }
 ]
}